Lowest calculated barriers found (gas phase, no zero-point energy; reactants and products apart; closed-shell steps only)

C#CON=C=O.CC(F)N(C)N
* C#CONC(=O)CC(F)N(C)N, Ea = 63.3 ± 0.9 kcal/mol, ΔE -28.3 ± 0.8 kcal/mol  (addition)


C=CSC#CC.O=NC(=O)CS
* C=CS/C=C(\C)O/C(=C\S)N=O, Ea = 33.1 ± 2.2 kcal/mol, ΔE -28.5 ± 2.2 kcal/mol  (addition)
* C=CS[C]C(C)SCC(=O)N=O, Ea = 37.9 ± 2.2 kcal/mol, ΔE +10.9 ± 2.2 kcal/mol  (addition)


CCC[C@@H](N)O[C@H](C)CBr
* CC(O)CBr.CCCC=N, Ea = 49.9 ± 0.7 kcal/mol, ΔE +14.3 ± 0.7 kcal/mol
* Br.C=C(C)OC(N)CCC, Ea = 57.2 ± 0.7 kcal/mol, ΔE +19.1 ± 0.7 kcal/mol  (loss of hydrogen bromide)
* CC(O)CBr.CC/C=C\N, Ea = 59.1 ± 0.7 kcal/mol, ΔE +16.0 ± 0.7 kcal/mol
* CC(O)CBr.CCC[C]N, Ea = 60.3 ± 0.7 kcal/mol, ΔE +49.1 ± 0.7 kcal/mol
* CC(CBr)OC=N.CCC, Ea = 102.5 ± 0.7 kcal/mol, ΔE +10.6 ± 0.7 kcal/mol


CO/C=C\C(C)C(C)=O
* COC1CC(C)=C(C)O1, Ea = 67.1 ± 0.4 kcal/mol, ΔE -7.0 ± 0.4 kcal/mol
* C=C(O)C(C)/C=C\OC, Ea = 70.0 ± 0.4 kcal/mol, ΔE +11.2 ± 0.4 kcal/mol  ([1,3] hydrogen shift)
* COC[C@@H]1CC(=O)[C@H]1C, Ea = 73.1 ± 2.0 kcal/mol, ΔE +5.2 ± 0.4 kcal/mol
* CO/C=C\C(C)=C(\C)O, Ea = 73.2 ± 0.4 kcal/mol, ΔE +7.5 ± 0.4 kcal/mol  ([1,3] hydrogen shift)
* C/C=C\COC.C=C=O, Ea = 79.0 ± 0.4 kcal/mol, ΔE +33.3 ± 0.4 kcal/mol  (loss of ketene)


CC(C)=CN=S.O/N=C/S
* CC(C)=C/N=[SH]\S/C=N/O, Ea = 13.7 ± 2.1 kcal/mol, ΔE +0.2 ± 2.1 kcal/mol  (addition)
* CC(C)(/C=N\S)O/N=C/S, Ea = 20.8 ± 2.1 kcal/mol, ΔE -25.5 ± 2.1 kcal/mol  (addition)
* CC(C)(/C=N/S)S/C=N/O, Ea = 21.7 ± 2.1 kcal/mol, ΔE -31.4 ± 2.1 kcal/mol  (addition)
* CC(C)/C=N/SS/C=N/O, Ea = 24.8 ± 2.1 kcal/mol, ΔE -39.9 ± 2.1 kcal/mol  (addition)


CC/N=C1/CO1
* CCN1CC1=O, Ea = 31.2 ± 2.0 kcal/mol, ΔE -8.2 ± 0.4 kcal/mol  ([1,3] shift of a group)